Isomers by computed energy, kcal/mol (gas phase, no zero-point energy; best shapes found; ±0.6 kcal/mol)

| isomer | energy |
|---|---|
| CC(C)(F)/C=C/C(=N)N | 0 |
| C[C@]1(F)C[C@H]1C=C(N)N | 20 |
| CC(C)(F)C1C=C(N)N1 | 23 |
| CC(C)(F)C=C=C(N)N | 25 |
| CC(C)(F)CC1NC1=N | 30 |
| CC(C)(F)C=C=C([NH-])[NH3+] | 62 |

| isomer | energy |
|---|---|
| O[C@H]1CN[C@@H]2CC=N[C@H]12 | 0 |
| O=CCNC1CC=NC1 | 13 |
| C/C=N\[C@H]1C=NC[C@@H]1O | 17 |
| C=N[C@@H]1CC=N[C@@H]1CO | 17 |
| OC1C/N=C\C/C=N\C1 | 20 |
| O[C@H]1CN2[C@H]3C[C@@H]2[C@@H]1N3 | 26 |
| O[C@H]1CN[C@@H]2C[C]N[C@H]12 | 33 |
| C=CN1[C@@H]2[C@@H](O)CN[C@@H]21 | 36 |